Lowest calculated barriers found (gas phase, no zero-point energy; products apart; closed-shell steps only; from a machine-learned potential)

From CC(C)(CS)C1CC1

| product | barrier (kJ/mol) | reaction energy (kJ/mol) | kind |
|---|---|---|---|
| C/C=C/C(C)(C)CS | 297 ± 9 | -36 ± 2 |  |
| C=CCC(C)(C)CS | 299 ± 9 | -28 ± 2 |  |
| C=S.CC(C)C1CC1 | 325 ± 2 | 114 ± 2 |  |
| CC1(C)CCCSC1 | 327 ± 2 | -115 ± 2 |  |
| CC[C@H]1[C@@H](S)C1(C)C | 334 ± 9 | -7 ± 2 |  |
| C1CC1.CC(C)=CS | 451 ± 2 | 92 ± 2 |  |